[1,5] shift of a group, calculated barrier and reaction energy (gas phase, electronic energies; closed-shell steps only; from a machine-learned potential, ±0.6 kcal/mol)

(barrier, reaction energy; kcal/mol)
O=C(S)/N=C1/OC1(F)S>>O=C1N=C(S)OC1(F)S  6  -34
CC1(Br)C=C1N=C=O>>CC1=CC/1=N/C(=O)Br  16  1
OCC1(O)N=CN=N1>>OCn1cnnc1O  29  -24
CC(=O)C#CC(C)[SiH2]F>>CC=C=C=C(C)O[SiH2]F  42  -9
BC/C(C=C)=C/C(N)O>>BCC(=C/CO)/C=C/N  50  1
C=C(N=C=NCO)NC>>CN/C(CCO)=N/C#N  51  -27
CSCN/C=C\C=O>>CSCO/C=C\C=N  56  20
CC/C=C\C(Cl)=C=S>>C=C/C=C(/Cl)C(C)=S  60  -9
C=C/N=C\C(C)O>>C/C=C\N=C/CO  61  1
N=Cc1ccc(C(F)(F)F)cc1>>N=CC1(F)C=CC(=C(F)F)C=C1  105  45